Calculated reaction energies (electronic energies, gas phase; products apart; from a machine-learned potential, ±0.5 kcal/mol)

reaction, reaction energy (kcal/mol)
CCC(BO)NC>>BO.C/C=C/NC  30.2
CCC(BO)NC>>CC/C=[N+](\C)[BH2-]O  8.2
CCC(BO)NC>>CCCNCBO  -1.1